Calculated start, saddle point and product (gas phase, no zero-point energy; ±3 kJ/mol)

C=C[C@](C)(N)[C@@](Cl)(C=C)SC → CS/C(Cl)=C\CC/C=C(\C)N ([3,3] sigmatropic shift)

Start (Å)
C 1.94 -0.33 -1.64
C 0.74 -0.61 -1.15
C 0.36 -0.61 0.31
C 1.58 -0.50 1.23
N -0.37 -1.86 0.53
C -0.62 0.60 0.58
Cl -1.30 0.40 2.26
C 0.14 1.91 0.58
C 0.37 2.66 -0.49
S -1.99 0.80 -0.58
C -3.02 -0.66 -0.36
H 2.12 -0.38 -2.71
H 2.78 -0.05 -1.02
H -0.06 -0.88 -1.82
H 2.23 -1.36 1.05
H 2.15 0.41 1.05
H 1.26 -0.52 2.27
H -0.62 -1.94 1.51
H 0.24 -2.64 0.31
H 0.51 2.22 1.55
H 0.02 2.38 -1.48
H 0.93 3.57 -0.40
H -2.57 -1.55 -0.79
H -3.22 -0.82 0.69
H -3.95 -0.42 -0.87

Saddle point (Å), 135 kJ/mol above the start
C 1.77 0.31 -1.38
C 0.85 -0.64 -1.01
C 0.56 -0.97 0.33
C 1.51 -0.66 1.44
N -0.31 -2.02 0.60
C -0.83 0.91 0.56
Cl -1.42 0.63 2.19
C 0.16 1.89 0.41
C 0.66 2.29 -0.81
S -2.06 0.88 -0.70
C -3.01 -0.62 -0.39
H 1.90 0.54 -2.42
H 2.57 0.60 -0.72
H 0.17 -1.03 -1.76
H 2.26 -1.46 1.50
H 2.02 0.28 1.29
H 0.98 -0.62 2.39
H -0.14 -2.51 1.46
H -0.52 -2.64 -0.17
H 0.67 2.19 1.32
H 0.08 2.17 -1.71
H 1.47 3.00 -0.84
H -2.52 -1.51 -0.76
H -3.20 -0.72 0.68
H -3.95 -0.47 -0.91

Product (Å), -53 kJ/mol from the start
C 1.63 0.73 -1.16
C 0.92 -0.58 -1.11
C 0.77 -1.37 -0.04
C 1.34 -1.12 1.32
N -0.05 -2.52 -0.08
C -1.12 1.65 0.75
Cl -1.52 1.63 2.45
C 0.13 1.98 0.39
C 0.68 1.94 -1.00
S -2.42 1.30 -0.36
C -2.93 -0.33 0.23
H 2.14 0.83 -2.12
H 2.41 0.79 -0.39
H 0.41 -0.88 -2.03
H 1.90 -1.98 1.66
H 1.99 -0.25 1.33
H 0.53 -0.94 2.03
H 0.29 -3.27 0.50
H -0.22 -2.86 -1.02
H 0.81 2.26 1.18
H -0.12 1.87 -1.73
H 1.23 2.86 -1.19
H -2.10 -1.03 0.16
H -3.29 -0.26 1.25
H -3.74 -0.64 -0.42

Bond lengths, start to saddle to product (Å; atoms in order): C3–C6 1.57, 2.35, 3.65; C1–C9 3.57, 2.34, 1.54